Calculated barriers for different R in [R]NC(=O)NCCO ([1,3] hydrogen shift) (electronic energies, gas phase; lowest routes found; ±3 kJ/mol)

R = methylthio: CSNC(=O)NCCO → CS/N=C(\[O-])[NH2+]CCO

barrier, kJ/mol
CN(C)NC(=O)NCCO → CN(C)/N=C(\[O-])[NH2+]CCO: 186
CC#CNC(=O)NCCO → CC#C/N=C(\[O-])[NH2+]CCO: 195
O=C(NCCO)Nc1ccc(F)cc1 → [O-]/C(=N\c1ccc(F)cc1)[NH2+]CCO: 198
CSNC(=O)NCCO → CS/N=C(\[O-])[NH2+]CCO: 204
NC(=O)NCCO → N=C([O-])[NH2+]CCO: 210
COCNC(=O)NCCO → COC/N=C(\[O-])[NH2+]CCO: 217
O=C(O)NC(=O)NCCO → O=C(/N=C(\[O-])O)[NH2+]CCO: 218